Computed reactant, transition state and product (electronic energies, gas phase; ±0.7 kcal/mol)

CC(Br)c1ccncc1 → Br.C=Cc1ccncc1 (loss of hydrogen bromide)

Reactant (Å):
C 1.00 1.73 -1.30
C -0.32 1.02 -1.05
Br -0.95 0.23 -2.74
C -0.29 -0.05 -0.00
C -1.43 -0.30 0.76
C -1.39 -1.30 1.73
N -0.32 -2.05 1.97
C 0.77 -1.81 1.23
C 0.83 -0.83 0.24
H 1.36 2.17 -0.37
H 1.75 1.04 -1.68
H 0.87 2.52 -2.04
H -1.10 1.74 -0.81
H -2.33 0.27 0.61
H -2.26 -1.51 2.33
H 1.63 -2.43 1.44
H 1.75 -0.70 -0.31

Transition state (Å), 52 kcal/mol above it:
C 1.02 1.64 -1.40
C -0.16 1.17 -0.77
Br -0.38 -0.35 -3.27
C -0.24 0.11 0.19
C -1.47 -0.19 0.79
C -1.53 -1.19 1.74
N -0.47 -1.92 2.11
C 0.70 -1.65 1.52
C 0.87 -0.65 0.58
H 1.96 1.37 -0.95
H 0.86 0.94 -2.36
H 0.97 2.64 -1.80
H -1.10 1.64 -1.04
H -2.36 0.36 0.51
H -2.47 -1.44 2.22
H 1.54 -2.26 1.83
H 1.84 -0.49 0.14

Product (Å), at 17 kcal/mol:
C 1.00 1.83 -1.19
C -0.13 1.33 -0.65
Br -0.03 -0.75 -3.94
C -0.20 0.22 0.30
C -1.42 -0.09 0.90
C -1.49 -1.14 1.81
N -0.45 -1.90 2.15
C 0.71 -1.61 1.56
C 0.89 -0.58 0.64
H 1.97 1.43 -0.95
H 0.17 0.10 -2.82
H 0.96 2.66 -1.88
H -1.07 1.78 -0.92
H -2.31 0.49 0.67
H -2.43 -1.38 2.29
H 1.55 -2.24 1.83
H 1.86 -0.42 0.20

Bond lengths, start to saddle to product (Å; atoms in order): C1-H11 1.09, 1.20, 2.52; C2-Br3 1.97, 2.94, 3.89; Br3-H11 3.01, 2.01, 1.42


CCC(C)(O)C(F)=C(C)C → CCC(F)(C(C)=O)C(C)C

Reactant (Å):
C -2.30 0.51 -1.33
C -2.18 -0.08 0.06
C -0.80 0.12 0.71
C -0.79 -0.46 2.12
O -0.55 1.52 0.87
C 0.28 -0.54 -0.13
F -0.20 -1.69 -0.69
C 1.56 -0.23 -0.35
C 2.41 -1.08 -1.25
C 2.28 0.93 0.28
H -2.16 1.59 -1.33
H -3.29 0.32 -1.74
H -1.57 0.06 -2.01
H -2.90 0.39 0.73
H -2.40 -1.15 0.04
H -1.59 -0.01 2.70
H -0.93 -1.53 2.08
H 0.16 -0.24 2.60
H -0.53 1.91 -0.01
H 1.83 -1.81 -1.80
H 2.94 -0.44 -1.96
H 3.16 -1.61 -0.67
H 1.70 1.44 1.03
H 2.58 1.64 -0.49
H 3.20 0.56 0.74

Transition state (Å), 68 kcal/mol above it:
C -2.15 0.13 -1.37
C -2.13 -0.28 0.09
C -0.81 0.12 0.81
C -0.87 -0.38 2.28
O -0.52 1.44 0.74
C 0.30 -0.60 0.12
F 0.22 -1.89 -0.10
C 1.32 0.19 -0.46
C 2.00 -0.39 -1.67
C 2.29 0.89 0.51
H -1.90 1.18 -1.46
H -3.14 -0.03 -1.80
H -1.44 -0.45 -1.96
H -2.90 0.26 0.64
H -2.32 -1.35 0.21
H -1.71 0.13 2.74
H -1.02 -1.46 2.33
H 0.04 -0.10 2.80
H 0.51 1.10 -0.50
H 1.29 -0.87 -2.34
H 2.51 0.40 -2.21
H 2.75 -1.13 -1.38
H 1.75 1.31 1.36
H 2.79 1.70 -0.02
H 3.04 0.18 0.84

Product (Å), at -16 kcal/mol:
C -2.02 0.27 -1.38
C -1.37 -0.78 -0.48
C -0.55 0.68 1.36
C -0.71 0.15 2.75
O -0.78 1.83 1.07
C -0.13 -0.31 0.27
F 0.38 -1.45 0.91
C 0.98 0.28 -0.61
C 1.35 -0.66 -1.75
C 2.21 0.62 0.23
H -2.26 1.18 -0.82
H -2.94 -0.12 -1.81
H -1.36 0.56 -2.20
H -2.09 -1.13 0.26
H -1.08 -1.65 -1.07
H -1.16 0.91 3.37
H -1.32 -0.76 2.75
H 0.26 -0.14 3.15
H 0.57 1.21 -1.02
H 0.53 -0.82 -2.44
H 2.19 -0.25 -2.31
H 1.66 -1.63 -1.36
H 1.97 1.34 1.01
H 2.98 1.05 -0.40
H 2.62 -0.28 0.70

Changing bonds at start, saddle and product (Å; atoms numbered as listed): C2-C3 1.53, 1.56, 2.49; O5-H19 0.96, 1.65, 2.56; C2-C6 2.51, 2.45, 1.53; C8-H19 3.01, 1.21, 1.09


O=C(O)CC(Br)Oc1ccccc1 → Br.O=C(O)/C=C/Oc1ccccc1 (loss of hydrogen bromide)

Reactant (Å):
C 1.06 2.23 -0.78
C 0.48 0.85 -0.68
Br -0.64 0.50 -2.28
C 2.09 2.33 -1.88
O 2.82 1.43 -2.21
O 2.14 3.56 -2.42
O -0.28 0.79 0.47
C -0.74 -0.47 0.84
C 0.14 -1.52 1.06
C -0.37 -2.74 1.49
C -1.74 -2.90 1.69
C -2.60 -1.83 1.47
C -2.10 -0.61 1.04
H 1.57 2.45 0.16
H 0.28 2.97 -0.92
H 1.24 0.07 -0.74
H 2.84 3.54 -3.08
H 1.20 -1.39 0.92
H 0.30 -3.57 1.66
H -2.13 -3.85 2.02
H -3.66 -1.95 1.63
H -2.75 0.24 0.85

Transition state (Å), 40 kcal/mol above it:
C 0.87 2.26 -0.87
C 0.55 0.96 -0.42
Br -1.64 1.30 -2.37
C 2.09 2.33 -1.71
O 2.66 1.38 -2.18
O 2.48 3.60 -1.89
O -0.16 0.79 0.63
C -0.60 -0.52 0.93
C 0.32 -1.54 1.08
C -0.15 -2.80 1.41
C -1.52 -3.01 1.60
C -2.41 -1.96 1.44
C -1.96 -0.69 1.10
H 0.68 3.08 -0.19
H -0.10 2.22 -1.65
H 0.86 0.09 -0.99
H 3.26 3.57 -2.47
H 1.38 -1.35 0.95
H 0.55 -3.62 1.53
H -1.88 -3.99 1.86
H -3.47 -2.13 1.58
H -2.63 0.14 0.94

Product (Å), at 14 kcal/mol:
C 1.25 2.19 -0.60
C 0.74 0.98 -0.34
Br -2.28 1.47 -2.47
C 2.34 2.29 -1.57
O 2.83 1.38 -2.19
O 2.75 3.57 -1.71
O -0.28 0.82 0.52
C -0.65 -0.47 0.85
C 0.29 -1.47 1.07
C -0.16 -2.74 1.42
C -1.52 -3.00 1.57
C -2.44 -1.97 1.36
C -2.01 -0.71 0.99
H 0.90 3.08 -0.10
H -1.01 1.90 -2.01
H 1.12 0.09 -0.84
H 3.47 3.55 -2.36
H 1.34 -1.27 0.98
H 0.56 -3.53 1.60
H -1.86 -3.98 1.85
H -3.50 -2.16 1.47
H -2.71 0.10 0.81

Bond lengths, start to saddle to product (Å; atoms in order): C1-H15 1.09, 1.23, 2.68; C2-Br3 1.98, 2.96, 3.73; Br3-H15 2.97, 1.94, 1.42